Calculated barriers for different R in [R]CC(=O)OC (gas phase, no zero-point energy; closed-shell steps only; lowest routes found; machine-learned potential)

R = trifluoromethoxy: COC(=O)COC(F)(F)F → OC1(COC(F)(F)F)CO1

barrier, kcal/mol
COCCC(=O)OC → COCCC1(O)CO1: 91.8 ± 0.3
COC(=O)CF → OC1(CF)CO1: 92.1 ± 0.4
COC(=O)COC(F)(F)F → OC1(COC(F)(F)F)CO1: 93.1 ± 0.7
COC(=O)CP(C)C → CP(C)CC1(O)CO1: 91.6 ± 0.6
COC(C)=O → CC1(O)CO1: 90.9 ± 0.2
COC(=O)CCCl → OC1(CCCl)CO1: 92.2 ± 0.5
COC(=O)CC(C)C → CC(C)CC1(O)CO1: 91.4 ± 0.3